[3,3] sigmatropic shift, calculated (electronic energies, gas phase; closed-shell steps only; from a machine-learned potential, ±0.6 kcal/mol)

barrier, reaction energy in kcal/mol
CNC#COCC=O>>C=COC(=C=O)NC  22.3  -19.2
C#CC(C)SC=C>>CC=C=CCC=S  24.6  -5.0
C=C=C[C@H]1C(=C=O)[C@H]1N>>C=C1C=C/C(=C/N)C1=O  26.4  -71.2
C=CC(C)N=C=NC>>C/C=C/CN(C)C#N  30.5  -6.6
C=CC(C)N=C=NC>>C/C=C\CN(C)C#N  32.5  -5.1
C=C=C(O/C(C)=C\Cl)N(C)N>>CC(=O)C(Cl)CC#CN(C)N  32.8  -18.0
C=CC(=C)OC(=C)F>>C=C=CCCC(=O)F  35.0  -17.9
C=C[C@H]1OC(=S)C[C@@H]1C>>CC1C=CCSC(=O)C1  35.8  -9.0
O=C=C1[C@H](F)[C@@H]2N=N[C@H]12>>O=C1/C(=C\F)C2C=NN12  36.6  -6.1
O=COC1C(=S)OCN1Br>>O=COSC1=CN(Br)CO1  44.3  22.5
C=CN(O)C(C)(C=O)CC>>CC/C(C)=C/OC/C=N\O  47.9  1.7
C=C=CC(C)(C)C(=O)F>>C#CCOC(F)=C(C)C  57.5  35.6